[R]C=CNCC=C: calculated barriers for 13 substituents R (electronic energies, gas phase; closed-shell steps only; lowest routes found; from a machine-learned potential, ±0.6 kcal/mol)

R = hydroxymethyl: C=CCN/C=C/CO → C=C=C.N=CCCO

barrier, kcal/mol
C=CCN/C=C/CN → C=C=C.N=CCCN: 67.6
C=CCN/C=C/OC → C=C=C.COCC=N: 67.7
C#CC/C=C/NCC=C → C#CCCC=N.C=C=C: 67.8
C=CCNC=C → C=C=C.CC=N: 68.4
C=CCN/C=C/SC → C=C=C.CSCC=N: 68.5
C=CCN/C=C/C1CC1 → C=C=C.N=CCC1CC1: 68.6
C=CCN/C=C/C(=C)C → C=C(C)CC=N.C=C=C: 68.9
C=CCN/C=C/CO → C=C=C.N=CCCO: 69.4
C=CCN/C=C/[Si](C)(C)C → C=C=C.C[Si](C)(C)CC=N: 69.5
C=CCN/C=C/CC#N → C=C=C.N#CCCC=N: 70.1
C=CCN/C=C/C#N → C=C=C.N#CCC=N: 70.5
C=CCN/C=C/B(O)O → C=C=C.N=CCB(O)O: 71.7
C=CCN/C=C/C(F)F → C=C=C.N=CCC(F)F: 71.9